Calculated reaction energies (electronic energies, gas phase; products apart, ions in contact; closed-shell steps only; ±0.7 kcal/mol)

Reactions of CC#CC(Cl)C[S-]
→ CC#CC1CS1.[Cl-]: ΔE = -10.7 kcal/mol
→ CC1=[C-]C(Cl)CS1: ΔE = 5.1 kcal/mol
→ C=C=C=CCS.[Cl-]: ΔE = -0.7 kcal/mol
→ [CH2-]C#CC(Cl)CS: ΔE = 27.0 kcal/mol

* * *

Reactions of C#C[C@H](N)[C@H](C)CNC
→ C#C.CNCC(C)C=N: ΔE = 22.0 kcal/mol
→ C[C@@H]1CN(C)C=C[C@@H]1N: ΔE = -35.2 kcal/mol
→ C=C1N[C@@H]1[C@H](C)CNC: ΔE = 5.8 kcal/mol

* * *

Reactions of C=CC(F)(C#N)/C(S)=C/C
→ C[C@H]1CC[C@@](F)(C#N)C1=S: ΔE = -20.2 kcal/mol
→ C[C@H]1CC[C@](F)(C#N)C1=S: ΔE = -20.2 kcal/mol
→ C=CC(F)(C#N)C(=S)CC: ΔE = 0.1 kcal/mol
→ C=C[C@]1(S)[C@H](C)[C@@]1(F)C#N: ΔE = 9.7 kcal/mol
→ C/C=C(/F)C#N.CC#CS: ΔE = 32.4 kcal/mol

* * *

Reactions of OCCc1ccc(C(F)(F)F)[nH]1
→ OCCC1C=CC(C(F)(F)F)=N1: ΔE = 17.5 kcal/mol
→ OCCC1=NC(C(F)(F)F)C=C1: ΔE = 11.6 kcal/mol
→ C=C1CC=C(C(F)(F)F)N1.C=O: ΔE = 43.4 kcal/mol
→ FC(F)(F)C1=CCC2(CCO2)N1: ΔE = 28.2 kcal/mol
→ C=Cc1ccc(C(F)(F)F)[nH]1.O: ΔE = 11.5 kcal/mol
→ FC(F)(F)C1=C[C@H]2OCC[C@@H]2N1: ΔE = 34.9 kcal/mol
→ C=O.Cc1ccc(C(F)(F)F)[nH]1: ΔE = 20.2 kcal/mol